Isomers, calculated energies in kcal/mol (gas phase, no zero-point energy; best shapes found; from a machine-learned potential)

NC1=C([S-])/C(=[NH+]\S)CC1 < C=C1NSCC(N)=C1S < C=C(N)C(=S)/C(C)=N\S < C=C(N)C(=S)C(=C)NS < C=C([NH+]=S)/C([S-])=C(\C)N
0.0, 5.9 ± 0.7, 15.0 ± 0.7, 19.7 ± 0.7, 26.5 ± 2.1

CC(C)(C)C/C=C/C(F)(F)F < C=C(CC(F)(F)F)C(C)(C)C < C=C(CC(C)(C)C)C(F)(F)F < C=CC(C(C)(C)C)C(F)(F)F < CC(C)(C)[C@@H]1C[C@H]1C(F)(F)F < C/C(=C/C(C)(C)C)C(F)(F)F < C/C(=C/C(F)(F)F)C(C)(C)C
0.0, 1.1 ± 0.8, 1.9 ± 0.8, 3.4 ± 0.8, 3.8 ± 0.8, 4.9 ± 0.8, 5.9 ± 0.8

BP1CNC(O)CO1 < BPCNC(O)C=O < [BH2-]=PC[NH2+]C(O)C=O
0.0, 13.2 ± 0.6, 28.5 ± 0.6

CS(=O)(=O)CCN < CS(=O)([O-])=CC[NH3+] < C=S(=O)(O)CCN < CS(=O)(O)=CCN < CS1(=O)(O)CCN1
0.0, 37.4 ± 0.5, 42.0 ± 0.5, 45.4 ± 0.5, 52.2 ± 0.5

C=CC(=C)Cc1ccc(Cl)cc1 < C=C[C@@H]1C[C@@H]1c1ccc(Cl)cc1 < ClC1=C[C@@H]2C3=C[C@H]1C[C@H]2[C@@H]1C[C@H]31 < C=C=CC/C=C1/C=CC(Cl)=CC1
0.0, 9.2 ± 0.8, 42.7 ± 0.9, 44.9 ± 0.8

COc1ccc(/C(C)=C\CN)cc1 < COc1ccc([C@@H]2C[C@@H]2CN)cc1 < COC1=CC/C(=C\C/C=C/N)C=C1
0.0, 7.5 ± 0.9, 26.9 ± 0.9